Loss of methane: 14 computed examples (gas phase, no zero-point energy; products apart; closed-shell steps only)

reaction energy, barrier in kcal/mol
- CC(=O)NC(C)(Cl)C1CC1 → C.CC(Cl)(N=C=O)C1CC1: 14.5 ± 0.7, 84.5 ± 0.7
- CNCN(C)C(C)=N → C.CNCN(C)C#N: 15.4 ± 0.6, 105.8 ± 0.6
- CC1(F)ONCC(O)=C1N → C.NC1=C(F)ONC=C1O: 34.8 ± 0.7, 92.9 ± 0.7
- C=C(F)N(C(=O)CC)C(C)O → C.C=C(F)N(C=O)C(=O)CC: 8.2 ± 0.8, 90.5 ± 0.8
- C/C([SiH3])=N\C1(C)CSNO1 → C.C=C([SiH3])/N=C1/CSNO1: 16.2 ± 0.7, 78.8 ± 0.7
- CC1=C(O)[C@](C)(F)[C@@H](C)C1 → C.CC1=CC(C)C(F)=C1O: 26.2 ± 0.7, 86.4 ± 0.7
- COC/C(C)=C(\N)C(C)O → C.COC/C(C)=C(\N)C=O: 8.6 ± 0.7, 87.4 ± 0.7
- CC/C(=N\N)P(C)CC → C.C=C(N=N)P(C)CC: 27.5 ± 0.6, 73.6 ± 0.6
- CC(C)(N)BO → C.CC(=N)BO: 13.7 ± 0.4, 74.2 ± 2.0
- CC(=N)OCC(C)O → C.CC(=N)OCC=O: 14.4 ± 0.6, 97.5 ± 2.1
- CC(C)(C(=O)O)/C(Cl)=N\O → C.C/C(C(=O)O)=C(/Cl)N=O: 41.6 ± 0.7, 82.4 ± 0.7
- CCC(C)(CCCN)OC → C.CC/C(=C\CCN)OC: 16.4 ± 0.7, 113.6 ± 0.7
- CCNC(C)SN=C=O → C.CC/N=C/SN=C=O: 13.5 ± 0.6, 107.7 ± 0.6
- C=CC1(C)CCCC(Cl)=N1 → C.C=CC1=NC(Cl)=CCC1: 19.0 ± 0.7, 74.8 ± 0.7